Calculated reactions, lowest barriers found (gas phase, no zero-point energy; relative to separate molecules; products apart, ions in contact; closed-shell steps only; from a machine-learned potential, ±2 kJ/mol)

product, reaction energy, barrier (kJ/mol)

# C=[N+](C)[O-].CC(=O)Cl
C=[N+](C)OC(C)=O.[Cl-]	26	36  (substitution at carbon)
CC(=O)ON(C)CCl	-106	38
CN1COC(C)(Cl)O1	-55	43  ([3+2] cycloaddition)
C=C=O.CN(O)CCl	46	103
C=[N+]([O-])CC(C)(O)Cl	-32	107  (addition)
CON(C)CCl.[C-]#[O+]	-2	364

---

# C=C/C=C/CCC#N
C=C=NC(C=C)C=C	152	234  ([3,3] sigmatropic shift)
C/C=C\C=C/CC#N	5	307  ([1,5] hydrogen shift)
C=C=CC=C.C=C=N	260	367
C=C/C=C/CC=C=N	114	405
C#N.C=C/C=C/C=C	109	443  (loss of hydrogen cyanide)